[1,3] hydrogen shift, calculated barrier and reaction energy (gas phase, electronic energies; closed-shell steps only)

barrier, reaction energy in kJ/mol
CC(=O)Cc1cccc([O-])c1 | CC(=O)Cc1[c-]c(O)ccc1 | 230 ± 2 | 146 ± 2
[O-]c1cccc(Cc2ccccc2)c1 | Oc1[c-]c(Cc2ccccc2)ccc1 | 232 ± 2 | 148 ± 2
COC(=O)c1cccc([O-])c1 | COC(=O)c1[c-]c(O)ccc1 | 234 ± 2 | 155 ± 2
CP(C)c1cccc([O-])c1 | CP(C)c1cc[c-]c(O)c1 | 235 ± 3 | 157 ± 3
[O-]c1cccc(-c2ccc(Cl)cc2)c1 | Oc1[c-]ccc(-c2ccc(Cl)cc2)c1 | 236 ± 4 | 157 ± 4
C[SiH](C)/C(=C/O)CC#N | C[SiH](C)C(C=O)CC#N | 277 ± 3 | -25 ± 3